Computed reactions, easiest found (electronic energies, gas phase; products apart, ions in contact; closed-shell steps only; from a machine-learned potential)

Reactant: C=C(C#N)/C=C(/N)CO
Product: C/C(C#N)=C\C(N)=C/O
Barrier: 37.6 ± 0.6 kcal/mol
Reaction energy: -0.6 ± 0.6 kcal/mol

Reactant: C=C(C#N)/C=C(/N)CO
Product: CC1(C#N)C=C(N)CO1
Barrier: 61.2 ± 0.6 kcal/mol
Reaction energy: -6.9 ± 0.6 kcal/mol

Reactant: C=C(C#N)/C=C(/N)CO
Product: C=C(C#[NH+])/C=C(/[NH-])CO
Barrier: 76.7 ± 0.7 kcal/mol
Reaction energy: 66.9 ± 0.7 kcal/mol

Reactant: C=C(C#N)/C=C(/N)CO
Product: C=C(C#N)/C=C/N.C=O
Barrier: 94.2 ± 0.6 kcal/mol
Reaction energy: 18.8 ± 0.6 kcal/mol


Reactant: COCC(C=[N+](C)C)CCl
Product: C[N+](C)(C)[C@H]1OC[C@@H]1CCl
Barrier: 73.7 ± 0.7 kcal/mol
Reaction energy: 6.0 ± 0.7 kcal/mol

Reactant: COCC(C=[N+](C)C)CCl
Product: C/N=C/C(CCl)C[O+](C)C
Barrier: 78.3 ± 0.7 kcal/mol
Reaction energy: 32.6 ± 0.7 kcal/mol

Reactant: COCC(C=[N+](C)C)CCl
Product: COCCC(Cl)C=[N+](C)C
Barrier: 82.0 ± 0.7 kcal/mol
Reaction energy: 1.9 ± 0.7 kcal/mol


Reactant: O/C(CCl)=[O+]/CCF
Product: OCCF.[O+]#CCCl
Barrier: 52.9 ± 0.6 kcal/mol
Reaction energy: 20.3 ± 0.6 kcal/mol


Reactant: COC1(CO)C=C(C[SiH3])CC1
Product: C=O.OCC1=CC(C[SiH3])CC1
Barrier: 46.2 ± 0.8 kcal/mol
Reaction energy: 17.3 ± 0.8 kcal/mol

Reactant: COC1(CO)C=C(C[SiH3])CC1
Product: CO.OCC1=CC(C[SiH3])=CC1
Barrier: 63.6 ± 0.8 kcal/mol
Reaction energy: 16.8 ± 0.8 kcal/mol

Reactant: COC1(CO)C=C(C[SiH3])CC1
Product: CO.O/C=C1\C=C(C[SiH3])CC1
Barrier: 65.6 ± 0.8 kcal/mol
Reaction energy: 14.4 ± 0.8 kcal/mol

Reactant: COC1(CO)C=C(C[SiH3])CC1
Product: CO.O/C=C1/C=C(C[SiH3])CC1
Barrier: 71.6 ± 0.8 kcal/mol
Reaction energy: 13.0 ± 0.8 kcal/mol

Reactant: COC1(CO)C=C(C[SiH3])CC1
Product: CO[C@]12CC[C@](C[SiH3])(C1)OC2
Barrier: 74.5 ± 0.8 kcal/mol
Reaction energy: -2.0 ± 0.8 kcal/mol


Reactant: NP(#[N+][O-])C1CC1
Product: NP1=CCC[N+]=1[O-]
Barrier: 36.0 ± 2.1 kcal/mol
Reaction energy: 6.2 ± 2.1 kcal/mol

Reactant: NP(#[N+][O-])C1CC1
Product: N=O.N=PC1CC1
Barrier: 42.1 ± 2.1 kcal/mol
Reaction energy: 32.8 ± 2.1 kcal/mol

Reactant: NP(#[N+][O-])C1CC1
Product: NP(=[NH+][O-])=C1CC1
Barrier: 45.3 ± 2.1 kcal/mol
Reaction energy: 32.8 ± 2.1 kcal/mol

Reactant: NP(#[N+][O-])C1CC1
Product: C=CCO/N=P/N
Barrier: 48.6 ± 2.1 kcal/mol
Reaction energy: -8.2 ± 2.1 kcal/mol

Reactant: NP(#[N+][O-])C1CC1
Product: ON1NP1C1CC1
Barrier: 61.3 ± 2.1 kcal/mol
Reaction energy: 22.1 ± 2.1 kcal/mol

Reactant: NP(#[N+][O-])C1CC1
Product: N/P=N/OC1CC1
Barrier: 62.1 ± 2.1 kcal/mol
Reaction energy: -2.3 ± 2.1 kcal/mol


Reactant: CC(Cl)(SN)C(=S)S
Product: CC1(Cl)SNC1(S)S
Barrier: 42.5 ± 0.6 kcal/mol
Reaction energy: 13.4 ± 0.6 kcal/mol

Reactant: CC(Cl)(SN)C(=S)S
Product: CC1(Cl)SNC1=S.S
Barrier: 53.4 ± 0.6 kcal/mol
Reaction energy: 16.2 ± 0.6 kcal/mol

Reactant: CC(Cl)(SN)C(=S)S
Product: CC(S)(Cl)C(=S)SN
Barrier: 57.7 ± 2.1 kcal/mol
Reaction energy: -2.2 ± 0.6 kcal/mol

Reactant: CC(Cl)(SN)C(=S)S
Product: CC(Cl)SN.S=C=S
Barrier: 78.0 ± 0.6 kcal/mol
Reaction energy: -7.8 ± 0.6 kcal/mol